Lowest calculated barriers found (electronic energies, gas phase; products apart, ions in contact; closed-shell steps only)

Reactions of CC(=O)N(C)COC(F)(F)F
- C=[N+](C)C(C)=O.[O-]C(F)(F)F: activation energy 38.6 ± 0.8 kcal/mol, energy change +34.2 ± 0.8 kcal/mol
- C=C(O)N(C)COC(F)(F)F: activation energy 66.6 ± 0.8 kcal/mol, energy change +23.3 ± 0.8 kcal/mol
- C=C=O.CNCOC(F)(F)F: activation energy 75.8 ± 0.8 kcal/mol, energy change +38.4 ± 0.8 kcal/mol
- C=NCOC(F)(F)F.CC=O: activation energy 90.0 ± 0.8 kcal/mol, energy change +38.0 ± 0.8 kcal/mol
- C/N=C\OC(F)(F)F.CC=O: activation energy 90.1 ± 0.8 kcal/mol, energy change +33.4 ± 0.8 kcal/mol

---

Reactions of CN(CC(=O)O)C(=O)CCN
- CN1CC(O)(O)O/C1=C\CN: activation energy 63.8 ± 0.8 kcal/mol, energy change +30.3 ± 0.8 kcal/mol
- CN(CC(=O)O)/C(O)=C/CN: activation energy 70.9 ± 0.8 kcal/mol, energy change +27.6 ± 0.8 kcal/mol
- CN(C)C(=O)CCN.O=C=O: activation energy 77.3 ± 0.8 kcal/mol, energy change -3.5 ± 0.8 kcal/mol
- C[NH+](CC(=O)O)/C([O-])=C/CN: activation energy 77.7 ± 0.8 kcal/mol, energy change +40.9 ± 0.8 kcal/mol
- C[n+]1cc([O-])oc1CCN.O: activation energy 79.6 ± 0.8 kcal/mol, energy change +37.0 ± 0.8 kcal/mol

---

Reactions of CN(Cc1ccco1)C(=O)CC#N
- CN1CC2(CC=CO2)N=C=CC1=O: activation energy 64.4 ± 0.9 kcal/mol, energy change +38.2 ± 0.9 kcal/mol
- C=C1CC=CO1.C=NC(=O)CC#N: activation energy 69.7 ± 0.9 kcal/mol, energy change +43.5 ± 0.9 kcal/mol
- CN1C[C@@H]2OC=C[C@H]2O/C1=C\C#N: activation energy 78.1 ± 0.9 kcal/mol, energy change +33.6 ± 0.9 kcal/mol

---

Reactions of CC(=O)N(C)CO
- C/N=C(\C)O.C=O: activation energy 29.8 ± 0.5 kcal/mol, energy change +31.4 ± 0.5 kcal/mol
- C=O.CNC(C)=O: activation energy 53.2 ± 0.5 kcal/mol, energy change +18.2 ± 0.5 kcal/mol
- CN1COC1(C)O: activation energy 63.3 ± 0.5 kcal/mol, energy change +26.2 ± 0.5 kcal/mol
- C/N=C(\C)OCO: activation energy 66.2 ± 0.5 kcal/mol, energy change +13.9 ± 0.5 kcal/mol
- C=NCO.CC=O: activation energy 88.0 ± 0.5 kcal/mol, energy change +41.3 ± 0.5 kcal/mol

---

Reactions of CN(COC(F)(F)F)C(=O)C[Si](C)(C)C
- C=C=O.CN(COC(F)(F)F)[Si](C)(C)C: activation energy 50.3 ± 1.1 kcal/mol, energy change +26.5 ± 1.1 kcal/mol
- C[Si](C)(C)CC(=O)N(CO)CC(F)(F)F: activation energy 132.8 ± 1.1 kcal/mol, energy change -3.0 ± 1.1 kcal/mol

---

Reactions of C=CCN(C)C(=O)CC1CCC1
- C=CCO/C(CC1CCC1)=N/C: activation energy 55.6 ± 0.8 kcal/mol, energy change +17.1 ± 0.8 kcal/mol

---

Reactions of CC(=O)N(C)Cc1ccc(C(F)(F)F)cc1
- CN1CC2=C[C@@H]3O[C@@]1(C)[C@H]2C=C3C(F)(F)F: activation energy 83.1 ± 1.1 kcal/mol, energy change +69.5 ± 1.2 kcal/mol

---

Reactions of CC(=O)NCC(=O)N(C)CC#N
- C/C(O)=N\CC(=O)N(C)CC#N: activation energy 50.5 ± 0.8 kcal/mol, energy change +15.5 ± 0.8 kcal/mol
- CC(=O)N/C=C(/O)N(C)CC#N: activation energy 66.0 ± 0.8 kcal/mol, energy change +25.3 ± 0.8 kcal/mol
- CC(=O)N/C=C(\[O-])[NH+](C)CC#N: activation energy 74.3 ± 0.9 kcal/mol, energy change +45.1 ± 0.8 kcal/mol
- CC(=O)NC1N[C]CN(C)C1=O: activation energy 75.7 ± 2.2 kcal/mol, energy change +30.8 ± 0.8 kcal/mol
- C=C=N.C=NC(=O)CNC(C)=O: activation energy 75.8 ± 0.8 kcal/mol, energy change +49.2 ± 0.8 kcal/mol
- C.CN(CC#N)C(=O)CN=C=O: activation energy 90.6 ± 0.8 kcal/mol, energy change +18.4 ± 0.8 kcal/mol
- CC(=O)N/C=C1\OC(=N)CN1C: activation energy 91.2 ± 0.9 kcal/mol, energy change +18.6 ± 0.8 kcal/mol